[R]C=CC=O with water (addition): calculated barriers for 5 substituents R (electronic energies, gas phase; relative to separate molecules; lowest routes found; from a machine-learned potential)

R = methoxy: CO/C=C/C=O.O → COC(O)/C=C\O

| R | barrier (kcal/mol) | reaction energy (kcal/mol) |
|---|---|---|
| carboxymethyl | 23.2 ± 0.4 | -8.8 ± 0.4 |
| methoxy | 24.3 ± 0.3 | -7.1 ± 0.3 |
| ethyl | 25.7 ± 0.3 | -4.4 ± 0.3 |
| difluoromethyl | 27.7 ± 0.6 | -8.5 ± 0.6 |
| methoxycarbonyl | 29.0 ± 0.4 | -6.9 ± 0.4 |